Lowest calculated barriers found (gas phase, no zero-point energy; reactants and products apart; closed-shell steps only; ±0.5 kcal/mol)

NC=C=C(NO)OCN

| product | barrier (kcal/mol) | reaction energy (kcal/mol) |
|---|---|---|
| C=N.N/C=C/C(=O)NO | 22 | -24 |
| N=C/C=C(\NO)OCN | 43 | -20 |
| N=C/C=C(/NO)OCN | 46 | -18 |
| N=CC#CNO.NCO | 51 | +24 |


COC1=NC1Cl.C[Si]1(C)CC1

| product | barrier (kcal/mol) | reaction energy (kcal/mol) |
|---|---|---|
| COC1=NC(Cl)[Si](C)(C)CC1 | 29 | -84 |


CC(C#CCO)CO

| product | barrier (kcal/mol) | reaction energy (kcal/mol) |
|---|---|---|
| C=O.CC=C=CCO | 48 | +20 |
| C=C=C(O)C(C)CO | 68 | -3 |
| C=C(C)C#CCO.O | 69 | +9 |
| CC1C=C(CO)OC1 | 80 | -26 |
| CC1CO/C1=C/CO | 80 | -7 |
| CC(/C=C1\CO1)CO | 81 | +6 |
| C#CC(C)CO.C=O | 91 | +20 |


C[C@]1(F)C[C@@]2(O)ON12

| product | barrier (kcal/mol) | reaction energy (kcal/mol) |
|---|---|---|
| CC1(F)CC(=O)N1O | 47 | -24 |
| CC1(F)CC(=O)ON1 | 52 | -40 |
| CC(C)(F)N1OC1=O | 76 | -16 |


CC1C=CP1CCl

| product | barrier (kcal/mol) | reaction energy (kcal/mol) |
|---|---|---|
| C/C=C/C=P/CCl | 24 | 0 |
| CC1C=CP(Cl)C1 | 54 | -38 |
| ClCP1C[C@H]2C[C@H]21 | 85 | +8 |


C1=NNO1.C=NNCC=O

| product | barrier (kcal/mol) | reaction energy (kcal/mol) |
|---|---|---|
| C1N=NO1.C=NNCC=O | 27 | -7 |
| O=CC/N=N\CC1NNO1 | 42 | +1 |
| O=CC/N=N\CN1CON1 | 51 | +8 |


CCC1=CCC=C1CC

| product | barrier (kcal/mol) | reaction energy (kcal/mol) |
|---|---|---|
| CCC1=C(CC)CC=C1 | 32 | +1 |


OC1CCOP1

| product | barrier (kcal/mol) | reaction energy (kcal/mol) |
|---|---|---|
| O=CCCOP | 52 | +12 |
| C1=POCC1.O | 61 | +5 |
| OP1CCCO1 | 67 | -34 |
| C1=CPOC1.O | 68 | +11 |
| C/C=C\O.O=P | 76 | +30 |
| OCCC(O)=P | 81 | +17 |
| CCOPC=O | 90 | +11 |
| O=C1CCOP1.[H][H] | 91 | +22 |